Isomers, calculated energies in kcal/mol (electronic energies, gas phase; best shapes found; machine-learned potential, ±0.7 kcal/mol)

isomer,energy
C=C(C(=C)C(O)F)C(Cl)=C=O,0
C=C1O/C(=C\Cl)OC(F)C1=C,3
C=C=C(CC(Cl)=C=O)C(O)F,16
C=C(OC#CCl)C(=C)C(O)F,42
C=C(OC#CCl)[C@@]1(C)O[C@@H]1F,55
C=C1O[C][C@@H](Cl)O[C@@H](F)C1=C,59

---

isomer,energy
N=C1OC[C@@](O)(ON)[C@@H]1S,0
N#C[C@@H](S)[C@@](O)(CO)ON,7
N=C1S[C@H]1[C@@](O)(CO)ON,24

---

isomer,energy
NC1(F)CSBC(=O)C1,0
NC1(F)C=C(O)BSC1,4
O[C@@]12BSC[C@@](F)(C1)N2,14
CSBC(=O)CC(=N)F,16
C=C(O)BSCC(=N)F,21

---

isomer,energy
CO[C@@]1(C)ON=C(C)[C@@H]1F,0
CC(=O)[C@@](C)(F)[C@H](C)N=O,8
CO/C(C)=C(F)\C(C)=N\O,20
CO/C(C)=C(F)\C(C)=[NH+]/[O-],29
CO/C(C)=C(/F)C(C)N=O,37
C=C(OC)[C@@]1(F)[C@@H](C)N1O,42

---

isomer,energy
C[C@@]12CCCN1[C@@H]2C(=O)Cl,0
CC1(C2=NCOC2Cl)CC1,6
C=C[C@@H](C)[C@H](N=C)C(=O)Cl,8
C=NC(C(=O)Cl)C1(C)CC1,13
C=[NH+]/C(=C(\[O-])Cl)C1(C)CC1,20

---

isomer,energy
CCCC(=S)CCN,0
C=C(CCC)SCN,4
CCCC1(C)NCS1,7